Lowest calculated barriers found (gas phase, electronic energies; reactants and products apart; closed-shell steps only; machine-learned potential, ±0.6 kcal/mol)

reaction, barrier, reaction energy (kcal/mol)
N.O=C(F)CCCO>>F.NC(=O)CCCO  26.2  -7.2
N.O=C(F)CCCO>>NC(O)(F)CCCO  36.7  -3.2
O=C(F)CC(F)(F)F>>F.O=C=CC(F)(F)F  63.3  +30.1
O=C(F)CC(F)(F)F>>F.O=C(F)C=C(F)F  71.4  +27.9
O=C(F)CC(F)(F)F>>C=C(F)F.O=C(F)F  74.3  +35.3
O=C(F)CC(F)(F)F>>O/C(F)=C/C(F)(F)F  75.7  +23.1
O=C(F)CC(F)(F)F>>O/C(F)=C\C(F)(F)F  77.7  +20.0
O=C(F)CC(F)(F)F>>FCC(F)(F)F.[C-]#[O+]  100.2  +20.3
O=C(F)CC(F)(F)F>>O=C(F)C(F)(F)CF  114.6  +21.4